Computed reactions, easiest found (gas phase, electronic energies; relative to separate molecules; ±0.9 kcal/mol)

# CC1(F)NC1=N.O=C1CNC1S

| product | barrier (kcal/mol) | reaction energy (kcal/mol) |
|---|---|---|
| C[C@]1(F)N/C1=N\[C@@]1(O)CN[C@H]1S | 32.6 | -13.1 |
| CN[C@H](S)C(=O)/N=C1/N[C@@]1(C)F | 61.0 | -32.2 |